CC(=O)NC1CN1 with 6 partners: lowest computed barriers found (electronic energies, gas phase; reactants and products apart; closed-shell steps only; machine-learned potential, ±0.7 kcal/mol)

- hydrogen chloride → C[C@@](O)(Cl)N[C@@H]1CN1 (barrier 11.0 kcal/mol, reaction energy 5.1 kcal/mol)
- acetic acid → C/C(=N/C1CN1)OC(C)(O)O (barrier 49.0 kcal/mol, reaction energy 15.9 kcal/mol)
- phosphine → CC(=O)P.NC1CN1 (barrier 59.1 kcal/mol, reaction energy 14.2 kcal/mol)
- hydrogen sulfide → C[C@@](O)(S)N[C@H]1CN1 (barrier 30.9 kcal/mol, reaction energy 7.3 kcal/mol)
- 2-methoxybutadiene → C=C=C(C[C@@](C)(O)N[C@@H]1CN1)OC (barrier 56.7 kcal/mol, reaction energy 18.4 kcal/mol)
- nitrone → CC(=O)NC1CON(C)CN1 (barrier 52.9 kcal/mol, reaction energy -41.9 kcal/mol)